Lowest calculated barriers found (gas phase, no zero-point energy; products apart; from a machine-learned potential)

C=COC(/C=C/[SiH3])CO
→ O=CCC([SiH3])/C=C/CO: Ea = 32.1 ± 0.6 kcal/mol, ΔE = -13.2 ± 0.6 kcal/mol
→ O=CCC([SiH3])/C=C\CO: Ea = 32.5 ± 0.6 kcal/mol, ΔE = -12.9 ± 0.6 kcal/mol
→ CC=O.O/C=C/C=C/[SiH3]: Ea = 48.2 ± 0.6 kcal/mol, ΔE = -1.5 ± 0.6 kcal/mol
→ CC=O.O/C=C\C=C\[SiH3]: Ea = 48.2 ± 0.6 kcal/mol, ΔE = -0.9 ± 0.6 kcal/mol
→ C[C@H]1OC[C@@H](/C=C/[SiH3])O1: Ea = 51.5 ± 0.6 kcal/mol, ΔE = -15.8 ± 0.6 kcal/mol
→ C=C=O.OC/C=C\C[SiH3]: Ea = 54.2 ± 0.6 kcal/mol, ΔE = 7.0 ± 0.6 kcal/mol
→ C/C=[O+]\[C-](/C=C/[SiH3])CO: Ea = 54.4 ± 0.6 kcal/mol, ΔE = 38.0 ± 0.6 kcal/mol
→ CC=O.OCC=C=C[SiH3]: Ea = 57.1 ± 0.7 kcal/mol, ΔE = 15.6 ± 0.6 kcal/mol
→ OCC1=CC([SiH3])CCO1: Ea = 66.6 ± 0.6 kcal/mol, ΔE = -22.0 ± 0.6 kcal/mol
→ C=CO[C@H]1CO[C@@H]1C[SiH3]: Ea = 69.7 ± 0.6 kcal/mol, ΔE = 9.6 ± 0.6 kcal/mol
→ C=CO[C@H]1CO[C@@H]([SiH3])C1: Ea = 78.7 ± 0.6 kcal/mol, ΔE = -3.1 ± 0.6 kcal/mol

C=COC(F)C=C
→ O=CCC/C=C\F: Ea = 34.9 ± 0.5 kcal/mol, ΔE = -12.7 ± 0.5 kcal/mol
→ O=CCC/C=C/F: Ea = 35.5 ± 0.5 kcal/mol, ΔE = -11.8 ± 0.5 kcal/mol
→ C/C=C/F.C=C=O: Ea = 54.8 ± 0.5 kcal/mol, ΔE = 8.9 ± 0.5 kcal/mol
→ C/C=C\F.C=C=O: Ea = 55.9 ± 0.5 kcal/mol, ΔE = 8.2 ± 0.5 kcal/mol
→ C=C=CF.CC=O: Ea = 66.1 ± 0.5 kcal/mol, ΔE = 27.4 ± 0.5 kcal/mol
→ C=C=COC=C.F: Ea = 66.6 ± 0.5 kcal/mol, ΔE = 31.7 ± 0.5 kcal/mol
→ C=CC=O.C=CF: Ea = 74.3 ± 0.5 kcal/mol, ΔE = 11.0 ± 0.5 kcal/mol
→ C=C.C=CC(=O)F: Ea = 79.0 ± 2.1 kcal/mol, ΔE = -5.7 ± 0.5 kcal/mol
→ F[C@H]1O[C@@H]2CC[C@H]12: Ea = 81.6 ± 0.5 kcal/mol, ΔE = 2.9 ± 0.5 kcal/mol
→ C=C[C-](F)/[O+]=C/C: Ea = 83.1 ± 2.1 kcal/mol, ΔE = 42.0 ± 2.1 kcal/mol

C=COC/C=C\C(=O)O
→ C=CC(CC=O)C(=O)O: Ea = 32.9 ± 0.4 kcal/mol, ΔE = -14.3 ± 0.4 kcal/mol
→ OC1=C[C@H]2CO[C@H](C2)O1: Ea = 36.8 ± 0.4 kcal/mol, ΔE = -6.4 ± 0.4 kcal/mol

C=COC(/C=C/S(C)(=O)=O)c1ccccc1
→ CS(=O)(=O)C(/C=C\c1ccccc1)CC=O: Ea = 39.5 ± 1.1 kcal/mol, ΔE = -20.3 ± 1.1 kcal/mol
→ CS(=O)(=O)/C=C/C=C1\C=CC=CC1CC=O: Ea = 44.0 ± 1.1 kcal/mol, ΔE = 7.4 ± 1.1 kcal/mol

C=CO[C@H](/C=C/OC(F)(F)F)[C@H]1CO1
→ O=CC[C@@H](/C=C/[C@H]1CO1)OC(F)(F)F: Ea = 32.5 ± 1.0 kcal/mol, ΔE = -19.1 ± 1.0 kcal/mol
→ O=CC[C@H](/C=C\[C@H]1CO1)OC(F)(F)F: Ea = 32.9 ± 1.0 kcal/mol, ΔE = -18.5 ± 1.0 kcal/mol
→ CC=O.FC(F)(F)O/C=C/C=C1\CO1: Ea = 53.2 ± 1.0 kcal/mol, ΔE = 9.0 ± 1.0 kcal/mol
→ C=C=O.FC(F)(F)OC/C=C/C1CO1: Ea = 53.4 ± 1.0 kcal/mol, ΔE = 3.4 ± 1.0 kcal/mol
→ CC=O.FC(F)(F)OC=C=CC1CO1: Ea = 56.6 ± 1.0 kcal/mol, ΔE = 20.1 ± 1.0 kcal/mol
→ C=COC(/C=C/OC(F)(F)F)CC=O: Ea = 62.1 ± 2.2 kcal/mol, ΔE = -22.8 ± 1.0 kcal/mol
→ C=COC(/C=C/OC(F)(F)F)=C/CO: Ea = 67.5 ± 1.0 kcal/mol, ΔE = -15.5 ± 1.0 kcal/mol

C=COC(/C=C/C)C(=O)O
→ CC(/C=C/C(=O)O)CC=O: Ea = 28.5 ± 0.4 kcal/mol, ΔE = -20.7 ± 0.4 kcal/mol
→ C=CO/C=C\CC.O=C=O: Ea = 46.2 ± 0.4 kcal/mol, ΔE = -7.4 ± 0.4 kcal/mol
→ C/C=C/C=C(/O)OCC=O: Ea = 48.6 ± 0.4 kcal/mol, ΔE = 16.0 ± 0.4 kcal/mol
→ C/C=C/C(=O)C(=O)O.C=C: Ea = 63.9 ± 0.4 kcal/mol, ΔE = 6.8 ± 0.4 kcal/mol
→ C/C=C/C1OCCOC1=O: Ea = 79.3 ± 0.4 kcal/mol, ΔE = -2.9 ± 0.4 kcal/mol